Calculated reactions, lowest barriers found (gas phase, electronic energies; reactants and products apart; closed-shell steps only; from a machine-learned potential)

{
  "reactant": "CC(=O)Nc1cc(Cc2ccccc2)on1",
  "reactions_kj_mol": [
    {
      "product": "C.O=C=Nc1cc(Cc2ccccc2)on1",
      "barrier": 363,
      "reaction_energy": 71,
      "error": 5,
      "type": "loss of methane"
    },
    {
      "product": "Cc1nc(CC(=O)Cc2ccccc2)no1",
      "barrier": 398,
      "reaction_energy": 9,
      "error": 5
    }
  ]
}
{
  "reactant": "CC(F)(Cl)CS",
  "reactions_kj_mol": [
    {
      "product": "CC(F)(S)CCl",
      "barrier": 225,
      "reaction_energy": 11,
      "error": 2
    },
    {
      "product": "C=C(F)CS.Cl",
      "barrier": 227,
      "reaction_energy": 94,
      "error": 2,
      "type": "loss of hydrogen chloride"
    },
    {
      "product": "CC1(Cl)CS1.F",
      "barrier": 247,
      "reaction_energy": 65,
      "error": 2,
      "type": "loss of hydrogen fluoride"
    },
    {
      "product": "C/C(F)=C\\S.Cl",
      "barrier": 261,
      "reaction_energy": 85,
      "error": 2,
      "type": "loss of hydrogen chloride"
    },
    {
      "product": "C=C(Cl)CS.F",
      "barrier": 268,
      "reaction_energy": 78,
      "error": 2,
      "type": "loss of hydrogen fluoride"
    },
    {
      "product": "C/C(Cl)=C\\S.F",
      "barrier": 271,
      "reaction_energy": 67,
      "error": 2,
      "type": "loss of hydrogen fluoride"
    },
    {
      "product": "FC(CS)CCl",
      "barrier": 345,
      "reaction_energy": 19,
      "error": 2
    }
  ]
}
{
  "reactant": "C=C(N)/N=C(\\O)C(=O)C(C)=O",
  "reactions_kj_mol": [
    {
      "product": "CC(=O)C(=O)C(=O)/N=C(\\C)N",
      "barrier": 55,
      "reaction_energy": -73,
      "error": 3,
      "type": "[1,5] hydrogen shift"
    },
    {
      "product": "CC(=N)NC(=O)C(=O)C(C)=O",
      "barrier": 238,
      "reaction_energy": -80,
      "error": 3
    },
    {
      "product": "CC(=O)C(=O)C(O)N1CC1=N",
      "barrier": 371,
      "reaction_energy": 131,
      "error": 9
    }
  ]
}
{
  "reactant": "C=C1CCOC(C)(C)O1",
  "reactions_kj_mol": [
    {
      "product": "C=C(C)OCCC(C)=O",
      "barrier": 208,
      "reaction_energy": 7,
      "error": 2
    },
    {
      "product": "CC1(C)CC(=O)CCO1",
      "barrier": 248,
      "reaction_energy": -61,
      "error": 2,
      "type": "[1,3] shift of a group"
    },
    {
      "product": "C=C(O)CCOC(=C)C",
      "barrier": 252,
      "reaction_energy": 64,
      "error": 2
    },
    {
      "product": "C=C(C)OC(=C)CCO",
      "barrier": 295,
      "reaction_energy": 83,
      "error": 2
    },
    {
      "product": "C=C.C=C=O.CC(C)=O",
      "barrier": 309,
      "reaction_energy": 154,
      "error": 2
    },
    {
      "product": "C#CCCOC(C)(C)O",
      "barrier": 356,
      "reaction_energy": 114,
      "error": 2
    }
  ]
}
{
  "reactant": "COOC(=O)O.ON=C=C1CC1",
  "reactions_kj_mol": [
    {
      "product": "COOC(O)O/C(=N/O)C1=CC1",
      "barrier": 287,
      "reaction_energy": 32,
      "error": 4,
      "type": "addition"
    }
  ]
}
{
  "reactant": "CC(C)(C)[OH+]CC1CCC1",
  "reactions_kj_mol": [
    {
      "product": "CC(C)(C)[OH+]C1CCCC1",
      "barrier": 97,
      "reaction_energy": -89,
      "error": 2
    }
  ]
}
{
  "reactant": "CCc1cc(N)no1",
  "reactions_kj_mol": [
    {
      "product": "CCc1cc(=N)[nH]o1",
      "barrier": 268,
      "reaction_energy": 79,
      "error": 2,
      "type": "[1,3] hydrogen shift"
    },
    {
      "product": "C/C=C1\\C=C(N)[N-][OH+]1",
      "barrier": 399,
      "reaction_energy": 297,
      "error": 2,
      "type": "[1,3] hydrogen shift"
    },
    {
      "product": "CC=C=C/C(N)=N\\O",
      "barrier": 407,
      "reaction_energy": 172,
      "error": 2
    },
    {
      "product": "C/C=C1/C=C(N)NO1",
      "barrier": 408,
      "reaction_energy": 121,
      "error": 2,
      "type": "[1,5] hydrogen shift"
    }
  ]
}
{
  "reactant": "C[C@]1(C(=[NH2+])Cl)[BH2-][C@H]1F",
  "reactions_kj_mol": [
    {
      "product": "C/C(=C/[BH2-]F)C(=[NH2+])Cl",
      "barrier": 55,
      "reaction_energy": -93,
      "error": 3
    },
    {
      "product": "C[C@]1([C@H](N)Cl)B[C@H]1F",
      "barrier": 117,
      "reaction_energy": 102,
      "error": 2,
      "type": "[1,3] hydrogen shift"
    },
    {
      "product": "BC(F)C(C)=C=N.Cl",
      "barrier": 194,
      "reaction_energy": 108,
      "error": 2,
      "type": "loss of hydrogen chloride"
    }
  ]
}